Addition: 5 computed examples (gas phase, electronic energies; relative to separate molecules; closed-shell steps only; ±0.8 kcal/mol)

(barrier, reaction energy; kcal/mol)
CC(=C=N)NN.NC(=O)[SiH2]O | C/C(=N/N)C(=N)OC(N)[SiH2]O | 42.0 | -24.3
C#CC(=O)NS.C=NSC=O | C=C=C(NS)O/C=N\SC=O | 59.7 | -3.1
CB(O)C(C)Cl.S=c1occn1Cl | CB(O[C@H]1CN(Cl)C(=S)O1)[C@@H](C)Cl | 65.5 | -11.3
CN(S)C=O.CP1SC1C#N | CN(S)C(O)N=C=C1SP1C | 44.0 | +30.8
C1=C2CN2CC1.CC(F)(Cl)CS | C[C@](F)(Cl)CS[C@]12CCCN1C2 | 36.9 | -53.1